[1,3] shift of a group: 19 computed examples (electronic energies, gas phase; closed-shell steps only; machine-learned potential)

(barrier, reaction energy; kJ/mol)
N=C1CC=C=NC1N | N#C[C@H]1CC(=N)[C@@H]1N | 42 ± 9 | -148 ± 2
C=C(CC)N1C=C1 | CCC1=NC=CC1 | 73 ± 9 | -342 ± 2
CC(C)(C)[O+]=S(=O)(Cl)CCO | C=S(Cl)(OCO)=[O+]C(C)(C)C | 284 ± 3 | 195 ± 3
C=COC(=O)O | O=CCC(=O)O | 258 ± 1 | -23 ± 1
BC1CNSC1=O | BOC1=CCNS1 | 31 ± 2 | -48 ± 2
N=C(Cl)SC(O)=S | OC(=S)NC(=S)Cl | 121 ± 2 | -49 ± 2
N#COC1(N)CC(=S)OC1=O | NC1(N=C=O)CC(=S)OC1=O | 101 ± 3 | -99 ± 3
CCC(F)(OC#N)C(C)C | CCC(F)(N=C=O)C(C)C | 203 ± 3 | -97 ± 3
CO/C(C)=C\CCl | CC(=O)C(C)CCl | 305 ± 2 | -102 ± 2
CCNC(=C=O)N(CC)OC | CC/N=C(\NCC)C(=O)OC | 121 ± 3 | -295 ± 3
O=NC[SiH](Cl)CCF | C=NO[SiH](Cl)CCF | 105 ± 2 | -146 ± 2
CCCC(=O)/C(=C/OC)CN | CCCC(=O)C(C)(C=O)CN | 280 ± 9 | -71 ± 3
NC1(SC(=C=C=O)OCl)CC1 | NC1(SC(=O)C(Cl)=C=O)CC1 | 65 ± 9 | -256 ± 3
C#CC1(CCl)ON1C | CN1OC=C=C1CCl | 306 ± 2 | -23 ± 2
C=C1ON1C(=O)Cl | O=C(Cl)N1CC1=O | 59 ± 9 | -195 ± 2
CSN/C(CN)=N/SCO | CSN(SCO)C(=N)CN | 227 ± 9 | 10 ± 3
CC12CCSC1=CNO2 | C[C@]12CCS[C@@]1(C=N)O2 | 123 ± 9 | -107 ± 3
COC/C(C)=C(/Br)OC | COCC(C)(C)C(=O)Br | 233 ± 9 | -130 ± 3
C=CC(=S)O/C=C/CC | C=CC(=S)C(C=O)CC | 235 ± 3 | -28 ± 3